Isomers, calculated energies in kcal/mol (electronic energies, gas phase; best shapes found; machine-learned potential, ±0.6 kcal/mol)

CC(C)(C)CC1C=CN=N1 < CC(C)(C)C/C=C/C=[N+]=[N-] < CC(C)(C)CC=C=CN=N
0.0, 10.6, 31.0

---

O=C(CCO)CC(F)F < OC/C=C(\O)CC(F)F < OCC/C(O)=C\C(F)F < OC1(CC(F)F)CCO1
0.0, 8.8, 12.5, 13.1

---

NCC1=CC(CC(N)=O)S1 < C=C(N)O/C(=C/C=S)CN < C=C(N)OC1(CN)C=CS1
0.0, 27.9, 34.6

---

C=CCC/N=C(/O)[S-] < C=CCC(O)([S-])N=C < [CH2-]/C=C/CNC(O)=S
0.0, 20.3, 29.4

---

C/C=C\c1ccccc1 < c1ccc(C2CC2)cc1 < C=C/C=C1/C=CC=CC1 < C[C@H]1C=C2C=CC=C[C@H]21 < C/C=C\[C@]12C=C[C@@H]3[C@H]1[C@@H]32
0.0, 7.5, 27.7, 43.3, 75.5

---

CCCC1CCC(=O)O1 < CC/C=C\CCC(=O)O < CCC1C=CCC1(O)O < C/C=C\[C@H]1CC[C@H](O)O1 < CC/C=C\CC=C(O)O
0.0, 9.3, 18.6, 27.1, 36.8